Calculated start, saddle point and product (gas phase, no zero-point energy; machine-learned potential, ±0.4 kcal/mol)

O=CC(Cl)CS → O[C@H]1SC[C@H]1Cl

Reactant (Å):
O -0.804 -1.145 -1.383
C -1.132 -0.909 -0.249
C -0.453 0.135 0.616
Cl -1.755 1.310 1.013
C 0.707 0.831 -0.056
S 2.152 -0.253 -0.188
H -1.977 -1.429 0.231
H -0.153 -0.314 1.561
H 0.418 1.196 -1.038
H 1.023 1.676 0.552
H 1.661 -1.024 -1.164

Transition state (Å), 43.5 kcal/mol above it:
O -0.547 -1.127 -1.431
C -0.775 -0.973 -0.184
C -0.367 0.197 0.638
Cl -1.912 1.221 0.664
C 0.847 0.880 0.086
S 1.882 -0.584 -0.215
H -1.555 -1.614 0.220
H -0.225 -0.111 1.668
H 0.618 1.422 -0.830
H 1.280 1.565 0.809
H 0.438 -0.804 -1.530

Product (Å), at +5.1 kcal/mol:
O -0.896 -1.123 -1.413
C -0.323 -1.043 -0.156
C -0.428 0.304 0.595
Cl -1.770 1.355 0.095
C 0.966 0.830 0.272
S 1.517 -0.878 -0.114
H -0.689 -1.900 0.399
H -0.543 0.122 1.659
H 0.990 1.470 -0.604
H 1.491 1.299 1.098
H -0.631 -0.361 -1.935

Bond lengths, start to saddle to product (Å; atoms in order): S6–H11 1.34, 1.96, 2.86; O1–H11 2.48, 1.04, 0.96; C2–S6 3.35, 2.69, 1.85